Loss of hydrogen chloride: 12 computed examples (electronic energies, gas phase; products apart; closed-shell steps only)

reaction energy, barrier in kJ/mol
C=C[C@@H]1CN(C)O[C@]1(N)Cl | C=CC1CN(C)OC1=N.Cl | +48 ± 3 | 50 ± 3
PCC1=CCOC1Cl | Cl.PCc1ccoc1 | +13 ± 2 | 136 ± 2
N=NC(N)(F)Cl | Cl.N=NC(=N)F | +56 ± 2 | 148 ± 2
CCC(C)=C=CC(=N)Cl | CCC(C)=C=CC#N.Cl | +26 ± 3 | 166 ± 3
CC(Cl)(C=O)ON | C=C(C=O)ON.Cl | +74 ± 2 | 174 ± 2
NC(Cl)=C=NO/C=C1/CC1[SiH3] | Cl.N=C=C=NO/C=C1/CC1[SiH3] | +92 ± 3 | 181 ± 3
CCC1=C(CCl)B(C)SCC1 | C=C1B(C)SCC/C1=C\C.Cl | +76 ± 3 | 183 ± 3
CC(Cl)(C=O)ON | CC(=C=O)ON.Cl | +121 ± 2 | 213 ± 2
Cl[C@@H]1C[C@H]2C=C1OC2 | Cl.[C]1OC[C@H]2C=C[C@@H]12 | +9 ± 9 | 218 ± 9
OCC(Cl)CS | Cl.O=CCCS | +35 ± 2 | 244 ± 2
COC1=C(CCCl)CC1 | C=CC1=C(OC)CC1.Cl | +59 ± 3 | 248 ± 3
C=C(Cl)C(=O)C(=O)C(=O)F | C#CC(=O)C(=O)C(=O)F.Cl | +141 ± 3 | 354 ± 3